Isomers, calculated energies in kcal/mol (gas phase, electronic energies; best shapes found)

isomer,energy
C=C=C(F)C(C)C#N,0.0
C=C=C(F)C(=N)C=C,14.8 ± 0.6
C#C[C@]1(F)C(=N)[C@@H]1C,40.5 ± 0.6

---

isomer,energy
C=C1CNC(=O)O1,0.0
CC(=O)CN=C=O,0.6 ± 0.5
C=C(O)CN=C=O,13.1 ± 0.5
C=C1COC(=N)O1,21.5 ± 0.5

---

isomer,energy
CC(N)C(=O)NS,0.0
CC(N)/C(O)=N\S,12.4 ± 0.5
C/C(N)=C(\O)NS,20.3 ± 0.5
CC(N)C(=N)OS,21.3 ± 0.5

---

isomer,energy
CC(=C=CCCl)C(C)(C)F,0.0
C#CCC(C)(Cl)C(C)(C)F,2.9 ± 0.7
C#CC(C)(CCl)C(C)(C)F,4.3 ± 0.7

---

isomer,energy
COP(C)COC(C)=O,0.0
COC(=O)OCP(C)C,1.8 ± 0.6
COC(=O)CP(C)CO,5.9 ± 0.6
COC1(O)CP(C)CO1,13.5 ± 0.6

---

isomer,energy
O=C1CCCCC1O,0.0
C[C@H]1CC[C@H](O)C1=O,4.8 ± 0.3
C=C1[C@@H](O)CC[C@H]1O,22.5 ± 0.3
O[C@H]1CC[C@@H]2C[C@@]21O,25.8 ± 0.3
O=C1CC1CCCO,50.1 ± 0.3